Lowest calculated barriers found (electronic energies, gas phase; ±0.7 kcal/mol)

C=CC1(C)NCSCC1=O

| product | barrier (kcal/mol) | reaction energy (kcal/mol) | kind |
|---|---|---|---|
| C=CC(C)(N=C)C(=O)CS | 49.5 | 17.4 |  |
| C/C=C(/C)C(=O)CSC=N | 61.1 | 4.7 |  |
| C=C[C@@]1(C)N2CSC[C@]21O | 64.3 | 20.2 |  |
| C=C/C(C)=C(\O)CSC=N | 65.6 | 12.1 |  |
| C=[C-]C1(C)[NH2+]CSCC1=O | 67.1 | 64.1 | [1,3] hydrogen shift |
| C=CC(=C)C(=O)CSCN | 83.7 | 16.1 |  |